Calculated reactions, lowest barriers found (gas phase, no zero-point energy; reactants and products apart; closed-shell steps only; machine-learned potential)

C=C(C=C(C)C)OC#CN

| product | barrier (kcal/mol) | reaction energy (kcal/mol) |
|---|---|---|
| C=C=CC(C)(C)C(N)=C=O | 28 ± 1 | -22 ± 1 |
| CC1(C)C=C(OC#CN)C1 | 47 ± 1 | 8 ± 1 |

CC1=CC1NCCl

| product | barrier (kcal/mol) | reaction energy (kcal/mol) |
|---|---|---|
| C=NC1C=C1C.Cl | 21 ± 1 | 18 ± 1 |
| C=N.CC1(Cl)C=C1 | 42 ± 1 | 24 ± 1 |
| C=C1C=C1.NCCl | 63 ± 1 | 29 ± 1 |

C1NC2=C(C2)O1.O=CSCS

| product | barrier (kcal/mol) | reaction energy (kcal/mol) |
|---|---|---|
| O=CN1COC2=C1C2.SCS | 39 ± 1 | -6 ± 1 |

CS/C(C)=C(/C)OC=O

| product | barrier (kcal/mol) | reaction energy (kcal/mol) |
|---|---|---|
| CS/C(C)=C(/C)O.[C-]#[O+] | 58 ± 1 | 2 ± 1 |

C=C=NC(=C=C=N)CC

| product | barrier (kcal/mol) | reaction energy (kcal/mol) |
|---|---|---|
| C=C1N=C(CC)C1=C=N | 26 ± 1 | -15 ± 1 |
| C=C1N=C(CC)C#CN1 | 31 ± 1 | 11 ± 1 |
| C=C=N/C(=C/C#N)CC | 69 ± 1 | -40 ± 1 |

C#C/N=C(C)\C=C\C

| product | barrier (kcal/mol) | reaction energy (kcal/mol) |
|---|---|---|
| CC1=CC(C)C=C=N1 | 36 ± 1 | 7 ± 1 |
| C=C=NC(C)=C=CC | 57 ± 1 | 9 ± 1 |

C/C(C(=O)Cl)=C(\N)C(=O)Cl

| product | barrier (kcal/mol) | reaction energy (kcal/mol) |
|---|---|---|
| CC1=C(Cl)OC(O)(Cl)C1=N | 34 ± 1 | 13 ± 1 |
| CC1=C(Cl)O[C@]2(Cl)O[C@]12N | 35 ± 1 | 34 ± 1 |
| CC(=C=O)C(=N)C(=O)Cl.Cl | 45 ± 1 | 21 ± 1 |
| CC(C(=N)C(=O)Cl)C(=O)Cl | 62 ± 1 | 0 ± 1 |
| C=C(C(=O)Cl)/C(N)=C(/O)Cl | 88 ± 1 | 20 ± 1 |

C=C(P(C)C#N)[C@]1(C)O[C@@H]1C

| product | barrier (kcal/mol) | reaction energy (kcal/mol) |
|---|---|---|
| C=C(C(C)C(C)=O)P(C)C#N | 61 ± 2 | -21 ± 1 |
| C=C(C(=C)P(C)C#N)C(C)O | 61 ± 1 | -6 ± 1 |
| C=CC(C)(O)C(=C)P(C)C#N | 62 ± 1 | -4 ± 1 |